Lowest calculated barriers found (electronic energies, gas phase; reactants and products apart; machine-learned potential, ±0.6 kcal/mol)

Start: BrOC1=CN1.FC1=CN=CC1
→ FC1=CN[C@@H]([C@H]2N=C2OBr)C1: Ea = -3 kcal/mol, ΔE -60 kcal/mol  (addition)


Start: C1NOP1.CC(O)C=C=S
→ CC(O)/C=C/SP1CNO1: Ea = 23 kcal/mol, ΔE -43 kcal/mol  (addition)
→ C[C@@H](O)[C@@H](C=S)P1CNO1: Ea = 24 kcal/mol, ΔE -32 kcal/mol  (addition)


Start: C=C(O)C(=N)C#CO
→ C=C(O)C(N)=C=C=O: Ea = 31 kcal/mol, ΔE -28 kcal/mol  ([1,5] hydrogen shift)
→ C=C=O.N=C=C=CO: Ea = 54 kcal/mol, ΔE +13 kcal/mol  (loss of ketene)
→ CC(=O)C(=N)C#CO: Ea = 63 kcal/mol, ΔE -10 kcal/mol  ([1,3] hydrogen shift)


Start: CC1(F)CCC[SiH2]O1
→ CC(=O)CCC[SiH2]F: Ea = 29 kcal/mol, ΔE -5 kcal/mol
→ C=C1CCC[SiH2]O1.F: Ea = 51 kcal/mol, ΔE +23 kcal/mol  (loss of hydrogen fluoride)
→ CC1=CCC[SiH2]O1.F: Ea = 57 kcal/mol, ΔE +20 kcal/mol  (loss of hydrogen fluoride)
→ CC1=[O+][SiH-]CCC1.F: Ea = 65 kcal/mol, ΔE +66 kcal/mol  (loss of hydrogen fluoride)
→ C=C(F)CCC[SiH2]O: Ea = 77 kcal/mol, ΔE +20 kcal/mol
→ C/C(F)=C/CC[SiH2]O: Ea = 80 kcal/mol, ΔE +18 kcal/mol
→ C[C@@H](F)[C@H]1CC[SiH2]O1: Ea = 100 kcal/mol, ΔE +13 kcal/mol


Start: C/C(N)=C1/C(F)=COC1O
→ C/C(N)=C(C=O)/C(F)=C\O: Ea = 34 kcal/mol, ΔE -6 kcal/mol


Start: CNC(=S)/C=C(\N)CCl
→ C/N=C(S)\C=C(/N)CCl: Ea = 40 kcal/mol, ΔE +20 kcal/mol  ([1,3] hydrogen shift)
→ C/N=C(\S)CC(=N)CCl: Ea = 59 kcal/mol, ΔE +16 kcal/mol
→ CNC1(S)C=C(CCl)N1: Ea = 61 kcal/mol, ΔE +45 kcal/mol
→ CNC(S)=C=C(N)CCl: Ea = 67 kcal/mol, ΔE +41 kcal/mol  ([1,3] hydrogen shift)
→ CNC(=S)CC(=N)CCl: Ea = 70 kcal/mol, ΔE +4 kcal/mol  ([1,3] hydrogen shift)
→ C[NH2+]C([S-])=C=C(N)CCl: Ea = 73 kcal/mol, ΔE +57 kcal/mol  ([1,3] hydrogen shift)